Computed reactions, easiest found (electronic energies, gas phase; products apart, ions in contact; closed-shell steps only)

reaction, barrier, reaction energy (kcal/mol)
CN(C)CS(=O)[O-]>>CN(C)/C=S(\[O-])O,45 ± 1,39 ± 1
CN(C)CS(=O)[O-]>>CN(C)/C=S(/[O-])O,47 ± 1,39 ± 1
CN(C)CS(=O)[O-]>>C=NC.O=S=O.[CH3-],64 ± 2,52 ± 2
O=S([O-])Cc1ccco1>>[O-]/S(O)=C\c1ccco1,40 ± 1,29 ± 1
O=S([O-])Cc1ccco1>>[O-]/S(O)=C/c1ccco1,41 ± 1,28 ± 1
O=S([O-])Cc1ccco1>>C=C1OC=CC1OS[O-],49 ± 1,45 ± 1
O=S([O-])Cc1ccco1>>O=S1C/C(=C\C=C/[O-])O1,59 ± 1,37 ± 1
O=S([O-])Cc1ccco1>>C=S=O.[O-]c1ccco1,66 ± 1,25 ± 1
O=S([O-])Cc1ccco1>>O=S1CC2=C[CH-]C(O2)O1,67 ± 1,66 ± 1
O=S([O-])Cc1ccco1>>O=S(O)Cc1cc[c-]o1,74 ± 1,46 ± 1
FCC1=CC(=S)CC1>>C=C(/C=C1\CS1)CF,62 ± 1,30 ± 1
FCC1=CC(=S)CC1>>FCC1=CC(S)=CC1,63 ± 1,6 ± 1
FCC1=CC(=S)CC1>>F[C@@H]1[C@H]2CCC(=S)[C@@H]12,69 ± 1,14 ± 1
FCC1=CC(=S)CC1>>FCC1=C=C(S)CC1,72 ± 1,62 ± 1
FCC1=CC(=S)CC1>>F/C=C1\C=C(S)CC1,74 ± 1,6 ± 1
FCC1=CC(=S)CC1>>FCC1=CCC(S)=C1,75 ± 1,6 ± 1
FCC1=CC(=S)CC1>>C/C=C(\C=C=S)CF,94 ± 1,25 ± 1
CC(=S)c1ccc(N)cc1>>CC(=S)C1=CCC(=N)C=C1,80 ± 1,28 ± 1
CC(=S)c1ccc(N)cc1>>CC(=S)C1C=CC(=N)C=C1,107 ± 1,32 ± 1
CC([SiH3])=S>>CC(=[SiH2])S,53 ± 1,18 ± 1
CC([SiH3])=S>>C=C([SiH3])S,59 ± 1,0 ± 1
CC([SiH3])=S>>C=C1[SiH2]S1.[H][H],76 ± 1,22 ± 1
F[C@@]1(N=S)OC[C@H]2O[C@H]21>>O=C[C@H]1O[C@H]1/C(F)=N\S,33 ± 2,-13 ± 2
F[C@@]1(N=S)OC[C@H]2O[C@H]21>>O=CC1COC(F)=NS1,33 ± 2,-46 ± 2
F[C@@]1(N=S)OC[C@H]2O[C@H]21>>O=C[C@H]1O[C@H]1/C(F)=N/S,45 ± 2,-17 ± 2
F[C@@]1(N=S)OC[C@H]2O[C@H]21>>F/C(=N\[S-])OCC1C=[O+]1,49 ± 2,46 ± 2
F[C@@]1(N=S)OC[C@H]2O[C@H]21>>[O-][C@@H]1[C@@H]2CO[C@@]1(F)[N+]2=S,60 ± 2,39 ± 2
F[C@@]1(N=S)OC[C@H]2O[C@H]21>>O[C@@H]1C=CO[C@@]1(F)N=S,67 ± 2,-15 ± 2